Calculated relative energies of isomers, kJ/mol (gas phase, electronic energies; best shapes found; from a machine-learned potential)

isomer,energy
C1CN=C2CCC2=N1,0
C1=NC2=C(CC2)NC1,29 ± 2
C1=N[C@@]23CC[C@@H]2N3C1,71 ± 2
C=NC1=C(N=C)CC1,76 ± 2

isomer,energy
CNC(CCC=O)N=C=N,0
CNC1CCCON1C#N,142 ± 3
[C]1NCNC2CCCON12,190 ± 3

isomer,energy
C=CC(=C=CO)O/N=C/C,0
C/C=N/O/C(C#CO)=C/C,31 ± 3
C/C=N/OC1=C(C=O)C1C,35 ± 3
C=CC#C[C@@H](O)[C@@H](C)N=O,41 ± 3
CC(CC=C=C=CO)N=O,64 ± 3

isomer,energy
[C-]#[N+]C1=C(N)C(F)C1=C,0
C/C(=C\F)C1N=C1C#N,19 ± 3
C=C(CF)C1N=C1C#N,27 ± 3
[C-]#[N+][C@H]1C(=C)[C@@H](F)C1=N,42 ± 3
C=C1[C@@H](F)C(=N)C2=N[C@@H]12,116 ± 3

isomer,energy
CC1=CC(C)(O)OC1,0
CC(=C/O)/C=C(\C)O,41 ± 1
C=C(O)/C=C(/C)CO,68 ± 1
C=C(C)/C=C(/O)CO,75 ± 1
CC1(CO)C=C(O)C1,99 ± 1
C/C(=C\O)[C@@H]1C[C@H]1O,117 ± 1

isomer,energy
O=C1SCC1F,0
C=C(F)C(=O)S,19 ± 2
O=C/C(F)=C/S,49 ± 2
OC1=C(F)CS1,103 ± 2
O=C=C(F)CS,123 ± 2
[O+]#CC(F)C[S-],239 ± 9

isomer,energy
CC1C2=C(CCP1Br)CO2,0
CC1=C=C(CO)CCP1Br,62 ± 3
CC#CC(CO)C/C=P/Br,83 ± 3

isomer,energy
C=NN1C(=O)CSN1C,0
C=NOC1=NN(C)SC1,102 ± 3
C=NOC(C=S)/N=N/C,158 ± 3
C=NOC1=CS[NH+](C)[N-]1,250 ± 3

isomer,energy
C[C@@H]1S[C@@]1(C)CBr,0
C/C(S)=C(\C)CBr,17 ± 2
C=CC(C)(S)CBr,36 ± 2

isomer,energy
CC1(CO[SiH2]O)CC1,0
CC1([SiH2]O)CCOC1,60 ± 2
CC1(CO)CCO[SiH2]1,85 ± 2
C=CC(C)(CO)[SiH2]O,97 ± 2